Calculated reactions, lowest barriers found (electronic energies, gas phase; products apart)

Reactions of COC(=O)/C(=C(\N)F)C(C)O
- CO/C(O)=C(/C(=N)F)C(C)O: barrier 62 ± 3 kJ/mol   energy change 50 ± 3 kJ/mol
Reactions of CCO/C(=C\OC)C(C)S
- C=C.COCC(=O)C(C)S: barrier 192 ± 3 kJ/mol   energy change 25 ± 3 kJ/mol
Reactions of C/C=C(/C=C/C)C(=O)CC#N
- C=CC(/C=C/C)=C(\O)CC#N: barrier 145 ± 3 kJ/mol   energy change 33 ± 3 kJ/mol
- C/C=C(/C=C/C)C(=O)C=C=N: barrier 345 ± 3 kJ/mol   energy change 78 ± 3 kJ/mol
Reactions of CC(=O)C1(CS)C=CC1
- C=C/C=C(/CS)C(C)=O: barrier 125 ± 3 kJ/mol   energy change -39 ± 3 kJ/mol
- C=S.CC(=O)C1=CCC1: barrier 183 ± 3 kJ/mol   energy change 111 ± 3 kJ/mol
- CC(=O)[C@]12CS[C@H](C1)C2: barrier 224 ± 9 kJ/mol   energy change -63 ± 3 kJ/mol
- C[C@@]1(O)[C@@H]2C=C[C@@]21CS: barrier 249 ± 3 kJ/mol   energy change 131 ± 3 kJ/mol
- O=C1C[C@@H]2CC[C@]12CS: barrier 285 ± 9 kJ/mol   energy change 2 ± 3 kJ/mol
- C[C@@H]1O[C@H]2C=C[C@@]12CS: barrier 335 ± 3 kJ/mol   energy change 107 ± 3 kJ/mol
- CC=O.SCC1=CC=C1: barrier 349 ± 3 kJ/mol   energy change 270 ± 3 kJ/mol